Isomers by computed energy, eV (gas phase, no zero-point energy; best shapes found; machine-learned potential, ±0.03 eV)

isomer,energy
CSC(=C=CCl)N=C=O,0.00
C#C/C(=N\C(=O)Cl)SC,0.15
CSC1=C=COC(Cl)=N1,1.26

---

isomer,energy
C/C=C(\C#CCl)C1=NCS1,0.00
C/C=C(/C#CCl)C1=NCS1,0.09
C=NC(C)C(=C=S)C#CCl,0.63
CC1C(C#CCl)=C2SCN21,1.72

---

isomer,energy
CCN(N)C(=O)SS,0.00
CCN(N)C(O)=S=S,0.31
CCN1[NH+]=[SH](S)=C1[O-],2.27

---

isomer,energy
CBSC1=NCCC1,0.00
C=CC/N=C/SBC,0.95
C=CCN=C=[S+][BH2-]C,2.11
C=CC[S+]([BH2-]C)C#N,2.11

---

isomer,energy
C=C(/C=N/C)/C=N/CC,0.00
CCN1[C@@H]2[C@H]3[C@@H]2[C@H]3N1C,1.98
CCN1C2CC2=CN1C,2.79
CC[NH+]1C2C=C2[CH-]N1C,5.08

---

isomer,energy
CC(=O)C=[B-](O)O,0.00
C=C([O-])CB(O)O,0.44
C=C(O)C=[B-](O)O,1.39